Calculated reactions (electronic energies, gas phase; relative to the pair in contact; from a machine-learned potential, ±0.7 kcal/mol)

reactant: C(=C/[CH2:1][Cl:2])/c1ccco1.[OH3+:3]
product: C1=C/C(=C\C=[CH2:1])[O+]=C1.[ClH:2].[OH2:3]
bonds: broken C1–Cl2, O3–H4; formed Cl2–H4
barrier: 1 kcal/mol


reactant: CC(=O)O/C=[CH:1]/CCl.O[O-:2]
product: CC(=O)O/C=[C-:1]/CCl.O[OH:2]
bonds: broken C1–H3; formed H3–O2
barrier: 3 kcal/mol


reactant: FC(F)(F)O/C=[CH:1]/CCl.O[O-:2]
product: O[O:2][CH:1]([CH-]OC(F)(F)F)CCl
bonds: formed C1–O2
barrier: 8 kcal/mol